[R]C1C=CCC1 with hydrogen cyanide (addition): calculated barriers for 14 substituents R (electronic energies, gas phase; relative to separate molecules; lowest routes found; from a machine-learned potential, ±0.03 eV)

R = cyanomethyl: C#N.N#CCC1C=CCC1 → N#CC[C@H]1CC=C[C@@H]1C=N

| R | barrier (eV) | reaction energy (eV) |
|---|---|---|
| methoxy | 1.58 | -0.41 |
| 2-oxopropyl | 1.58 | -0.46 |
| aminomethyl | 1.59 | -0.43 |
| methyl | 1.60 | -0.43 |
| ethyl | 1.61 | -0.43 |
| cyanomethyl | 1.61 | -0.46 |
| acetoxy | 1.61 | -0.39 |
| 4-methylphenyl | 1.62 | -0.39 |
| H | 1.63 | -0.41 |
| carboxy | 1.63 | -0.42 |
| fluoromethyl | 1.63 | -0.42 |
| 2-furyl | 1.64 | -0.43 |
| cyclopropyl | 1.65 | -0.42 |
| trimethylsilyl | 1.66 | -0.42 |